Computed reactions, easiest found (gas phase, electronic energies; reactants and products apart; from a machine-learned potential, ±3 kJ/mol)

**CN.NCCS(=O)(=O)Cl**

| product | barrier (kJ/mol) | reaction energy (kJ/mol) | kind |
|---|---|---|---|
| CNS(=O)(=O)CCN.Cl | 100 | -41 |  |
| CNS(=O)(O)(Cl)CCN | 204 | 165 | addition |
| CN=S(=O)(O)CCN.Cl | 225 | 74 |  |

**CN.O=S(=O)(Cl)Cc1ccccc1**

| product | barrier (kJ/mol) | reaction energy (kJ/mol) | kind |
|---|---|---|---|
| CNS(=O)(=O)Cc1ccccc1.Cl | 92 | -38 |  |
| CN=S(=O)(O)Cc1ccccc1.Cl | 220 | 80 |  |

**CC(=O)NCS(=O)(=O)Cl.CN**

| product | barrier (kJ/mol) | reaction energy (kJ/mol) | kind |
|---|---|---|---|
| CNC(C)(O)NCS(=O)(=O)Cl | 142 | 6 | addition |